Isomers by computed energy, kJ/mol (electronic energies, gas phase; best shapes found; from a machine-learned potential, ±3 kJ/mol)

CCCC(S)C(=O)CC < CCC[C@@H]1S[C@@]1(O)CC < CCC/C(S)=C(\O)CC
0, 35, 45

N[C@@H]1SCC[C@@H]1C=S < N=CSCC/C=C/S < N=CC(C=S)CCS < [NH2+]=C[C@@H]1CCS[C@H]1[S-]
0, 54, 62, 136

C=C/C=C(\N)C=C < C=CC(=N)/C=C\C < C=CC1CC=C1N
0, 8, 53

NC1CC=NCN1 < C=NCCC(=N)N < C=CNCNC=N < N=CC/C=N\CN < C1N[C@H]2C[C@@H](N1)N2
0, 3, 23, 74, 84

C=C/C=C\C(=C)B(C)O < C=C1CC2(CC2)OB1C < CB(O)C/C=C\C1=CC1 < C=C1C[C@@H]2C[C@H]2OB1C < C=C(CC1=CC1)B(C)O < CB(O)C1(C)CC12C=C2
0, 15, 128, 141, 144, 207

CCOC1=CC(C)PC1 < C/C=C(/CC)C(=O)CP < C/C=C\C1(OCC)CP1 < CC=C=C(CP)OCC
0, 19, 115, 149